Calculated barriers (gas phase, no zero-point energy)

C#C[N:1]1[CH2:2][CH:3]1[Br:4]>>C#C/[N:1]=[CH:3]\[CH2:2][Br:4]
broken N1–C2, C3–Br4; formed C2–Br4
barrier 153 ± 9 kJ/mol

C#C[N:1]1[CH2:2][CH:3]1Br>>C#C/[N:1]=[C:3](\Br)[CH3:2]
broken N1–C2, C3–H4; formed C2–H4
barrier 204 ± 9 kJ/mol

C(N1C[CH:2]1[Br:3])#[CH:1]>>[C-](/[N+]1=[CH:2]C1)=[CH:1]/[Br:3]
broken C2–Br3; formed C1–Br3
barrier 227 ± 2 kJ/mol

C#CN1[CH2:1][CH:2]1[Br:3]>>C#CN1[CH:1]=[CH:2]1.[BrH:3]
broken C1–H4, C2–Br3; formed Br3–H4
barrier 302 ± 2 kJ/mol

Br[CH:4]1[N:2](C#[CH:1])[CH2:3]1>>Br/[CH:4]=[CH:3]/[N:2]=C=[CH2:1]
broken N2–C4, C3–H5; formed C1–H5
barrier 328 ± 9 kJ/mol

BrC1N(C#[CH:1])[CH2:2]1>>BrC1[N+]([C-]=[CH2:1])=[CH:2]1
broken C2–H3; formed C1–H3
barrier 330 ± 2 kJ/mol